Loss of hydrogen fluoride, calculated barrier and reaction energy (gas phase, electronic energies; products apart, ions in contact; closed-shell steps only; machine-learned potential)

(barrier, reaction energy; eV)
C=CC(F)(NCN)OC → C=C/C(=N\CN)OC.F: 1.35 ± 0.03, 0.35 ± 0.03
C=C(NCO)C(=O)F → C=C1NCOC1=O.F: 1.79 ± 0.02, 0.12 ± 0.02
[O-]/C=C/F → C#C[O-].F: 2.32 ± 0.01, -0.72 ± 0.01
FC1(Cl)NN1CCl → ClCN1N=C1Cl.F: 2.75 ± 0.02, 1.07 ± 0.02
C=C[C@H](C#CC)[C@@H](C)F → C=CC(C#CC)C=C.F: 2.77 ± 0.03, 0.78 ± 0.03
CSC/C(F)=C\S → CSCC#CS.F: 3.17 ± 0.02, 1.14 ± 0.02